Calculated reactions, lowest barriers found (electronic energies, gas phase; reactants and products apart; closed-shell steps only; from a machine-learned potential)

Reactant: [BH3-][N+]#C/C=C\CF
Product: BN=C=CCCF
Barrier: 200 ± 2 kJ/mol
Reaction energy: -70 ± 2 kJ/mol

Reactant: CC(=N)CC=S.CC(=O)C(O)F
Product: CC(=O)/N=C(\C)CC=S.OCF
Barrier: 336 ± 4 kJ/mol
Reaction energy: +7 ± 4 kJ/mol

Reactant: CCC(N)(CO)C(N)=O
Product: CCC(N)(CO)C(=N)O
Barrier: 210 ± 3 kJ/mol
Reaction energy: +68 ± 3 kJ/mol

Reactant: CCC(N)(CO)C(N)=O
Product: C=O.CC/C(N)=C(\N)O
Barrier: 214 ± 3 kJ/mol
Reaction energy: +192 ± 3 kJ/mol

Reactant: CCC(N)(CO)C(N)=O
Product: CC[C@@]1(CO)N[C@@]1(N)O
Barrier: 260 ± 3 kJ/mol
Reaction energy: +163 ± 3 kJ/mol

Reactant: CCC(N)(CO)C(N)=O
Product: CCC1(CO)NC1=O.N
Barrier: 301 ± 3 kJ/mol
Reaction energy: +219 ± 3 kJ/mol

Reactant: CCC(N)(CO)C(N)=O
Product: C=C.N/C(O)=C(\N)CO
Barrier: 305 ± 3 kJ/mol
Reaction energy: +226 ± 3 kJ/mol

Reactant: CCC(N)(CO)C(N)=O
Product: CCC(N)CO.N=C=O
Barrier: 384 ± 3 kJ/mol
Reaction energy: +90 ± 3 kJ/mol

Reactant: CCC(N)(CO)C(N)=O
Product: C=O.CCC(N)C(N)=O
Barrier: 393 ± 3 kJ/mol
Reaction energy: +101 ± 3 kJ/mol

Reactant: CCC(N)(CO)C(N)=O
Product: CCC(=N)C(N)=O.CO
Barrier: 436 ± 3 kJ/mol
Reaction energy: +96 ± 3 kJ/mol

Reactant: CCC(N)(CO)C(N)=O
Product: CC.N=C(CO)C(N)=O
Barrier: 445 ± 3 kJ/mol
Reaction energy: +83 ± 3 kJ/mol

Reactant: C[C@@]1(CO)C[C@]1(C)S
Product: CC(=S)C(C)(C)CO
Barrier: 217 ± 2 kJ/mol
Reaction energy: -51 ± 2 kJ/mol

Reactant: C[C@@]1(CO)C[C@]1(C)S
Product: CC(=S)CC(C)CO
Barrier: 233 ± 2 kJ/mol
Reaction energy: -45 ± 2 kJ/mol

Reactant: NCN1CC(=O)C1=O
Product: C=N.O=C1CN=C1O
Barrier: 159 ± 2 kJ/mol
Reaction energy: +151 ± 2 kJ/mol

Reactant: NCN1CC(=O)C1=O
Product: N/C=N/CC(=O)C=O
Barrier: 251 ± 2 kJ/mol
Reaction energy: +9 ± 2 kJ/mol

Reactant: NCN1CC(=O)C1=O
Product: NC/N=C/C=O.[C-]#[O+]
Barrier: 279 ± 2 kJ/mol
Reaction energy: +53 ± 2 kJ/mol

Reactant: NCN1CC(=O)C1=O
Product: O=C1CN2CNC12O
Barrier: 294 ± 2 kJ/mol
Reaction energy: +127 ± 2 kJ/mol

Reactant: O=C1CCCNOC1O
Product: O[C@@H]1ON2CCC[C@@]12O
Barrier: 198 ± 3 kJ/mol
Reaction energy: +44 ± 3 kJ/mol

Reactant: O=C1CCCNOC1O
Product: N=CCCC(=O)C(O)O
Barrier: 268 ± 3 kJ/mol
Reaction energy: -124 ± 3 kJ/mol

Reactant: O=C1CCCNOC1O
Product: OC1=CCCNOC1O
Barrier: 309 ± 3 kJ/mol
Reaction energy: +68 ± 3 kJ/mol

Reactant: O=C1CCCNOC1O
Product: C=CCC(=O)C(O)ON
Barrier: 330 ± 3 kJ/mol
Reaction energy: +73 ± 3 kJ/mol

Reactant: O=C1CCCNOC1O
Product: O=C1CCCNC1(O)O
Barrier: 334 ± 9 kJ/mol
Reaction energy: -181 ± 3 kJ/mol

Reactant: Oc1cnoc1
Product: O=C1C=NOC1
Barrier: 318 ± 2 kJ/mol
Reaction energy: +15 ± 2 kJ/mol

Reactant: CC/C(CO)=C(\C)NN
Product: C=C(CC)/C(C)=N/N.O
Barrier: 140 ± 3 kJ/mol
Reaction energy: -20 ± 3 kJ/mol

Reactant: CC/C(CO)=C(\C)NN
Product: C=C(CC)[C-](C)[NH+]=N.O
Barrier: 200 ± 3 kJ/mol
Reaction energy: +65 ± 3 kJ/mol

Reactant: CC/C(CO)=C(\C)NN
Product: CC[C@@]1([C@@H](C)NN)CO1
Barrier: 305 ± 3 kJ/mol
Reaction energy: +41 ± 3 kJ/mol

Reactant: S=C(Br)C1CP1
Product: BrC1=CCPS1
Barrier: 140 ± 9 kJ/mol
Reaction energy: -91 ± 2 kJ/mol

Reactant: S=C(Br)C1CP1
Product: S=C=CCPBr
Barrier: 161 ± 2 kJ/mol
Reaction energy: -33 ± 2 kJ/mol

Reactant: S=C(Br)C1CP1
Product: Br.S=C=C1CP1
Barrier: 178 ± 2 kJ/mol
Reaction energy: +126 ± 2 kJ/mol

Reactant: S=C(Br)C1CP1
Product: S[C@@]1(Br)[C@@H]2CP21
Barrier: 210 ± 2 kJ/mol
Reaction energy: +34 ± 2 kJ/mol

Reactant: S=C(Br)C1CP1
Product: S=C1CPC1Br
Barrier: 274 ± 9 kJ/mol
Reaction energy: +12 ± 2 kJ/mol

Reactant: CN1CC12CC(=S)S2
Product: C=C1CN1C.S=C=S
Barrier: 166 ± 2 kJ/mol
Reaction energy: +47 ± 2 kJ/mol

Reactant: CN1CC12CC(=S)S2
Product: C/N=C1\CSC(=S)C1
Barrier: 202 ± 9 kJ/mol
Reaction energy: -127 ± 2 kJ/mol

Reactant: CN1CC12CC(=S)S2
Product: CN1CC(=S)CC1=S
Barrier: 246 ± 2 kJ/mol
Reaction energy: -154 ± 2 kJ/mol

Reactant: CN1CC12CC(=S)S2
Product: CNCC1=CC(=S)S1
Barrier: 253 ± 2 kJ/mol
Reaction energy: -13 ± 2 kJ/mol

Reactant: CCSS/C(C)=N\O
Product: CC(=S)N=O.CCS
Barrier: 216 ± 9 kJ/mol
Reaction energy: +196 ± 2 kJ/mol

Reactant: CCSS/C(C)=N\O
Product: CC(=S)NO.CC=S
Barrier: 239 ± 2 kJ/mol
Reaction energy: +102 ± 2 kJ/mol

Reactant: Br/C=C/C1C[SiH2]1
Product: BrC[C@@H]1[C@H]2C[Si@@H]12
Barrier: 175 ± 2 kJ/mol
Reaction energy: -26 ± 2 kJ/mol

Reactant: Br/C=C/C1C[SiH2]1
Product: [SiH2]=C/C=C\CBr
Barrier: 233 ± 9 kJ/mol
Reaction energy: +16 ± 2 kJ/mol